Calculated reaction path (gas phase, electronic energies; machine-learned potential, ±3 kJ/mol)

C[C@H]1NO[C@H]2CN21 → CC1NN1CC=O

Start (Å)
C -0.5 0.6 -1.5
C -0.2 0.9 -0.1
N -1.3 0.6 0.8
O -1.1 -0.8 1.2
C 0.3 -0.8 1.3
C 1.1 -1.2 0.1
N 0.9 0.2 0.5
H -1.0 -0.4 -1.6
H -1.2 1.3 -1.9
H 0.4 0.6 -2.1
H -0.0 2.0 0.0
H -1.2 1.1 1.7
H 0.7 -0.9 2.4
H 2.1 -1.6 0.2
H 0.4 -1.6 -0.7

Saddle point (Å), 158 kJ/mol above the start
C -0.7 0.5 -1.4
C -0.2 1.0 -0.1
N -1.3 1.3 0.8
O -1.0 -1.2 1.2
C 0.2 -1.1 1.3
C 1.2 -1.0 0.1
N 0.9 0.3 0.5
H -1.2 -0.5 -1.3
H -1.4 1.2 -1.8
H 0.1 0.4 -2.2
H 0.2 2.0 -0.3
H -1.0 1.1 1.7
H 0.7 -1.2 2.3
H 2.2 -1.3 0.3
H 0.8 -1.4 -0.8

Product (Å), -49 kJ/mol from the start
C -0.2 0.7 -1.8
C 0.1 1.3 -0.5
N -0.9 1.3 0.6
O -0.4 -2.4 2.3
C 0.2 -1.4 2.0
C 0.3 -0.9 0.6
N 0.5 0.5 0.7
H -0.8 -0.2 -1.7
H -0.7 1.4 -2.4
H 0.7 0.4 -2.3
H 0.7 2.2 -0.5
H -1.6 0.6 0.4
H 0.7 -0.8 2.8
H 1.3 -1.3 0.2
H -0.5 -1.3 0.0

Changing bonds at start, saddle and product (Å; atoms numbered as listed): N3-O4 1.44, 2.54, 4.10; C5-N7 1.45, 1.74, 2.41; N3-N7 2.35, 2.42, 1.50


CN1COC(=C=S)C1 → C=C([O-])C#[S+].C=NC (retro-[3+2] cycloaddition)

Start (Å)
C 0.4 0.3 -1.7
N -0.7 -0.1 -0.9
C -0.6 -1.4 -0.3
O 0.3 -1.3 0.8
C 0.2 0.0 1.3
C 0.8 0.5 2.3
S 1.5 1.2 3.5
C -0.8 0.7 0.3
H 0.5 -0.4 -2.5
H 0.3 1.3 -2.1
H 1.4 0.2 -1.2
H -1.6 -1.7 0.1
H -0.2 -2.1 -1.0
H -1.8 0.7 0.7
H -0.5 1.8 0.1

Saddle point (Å), 207 kJ/mol above the start
C 0.7 0.4 -1.6
N -0.6 -0.0 -1.1
C -0.8 -1.3 -1.1
O -0.1 -1.5 1.5
C -0.1 -0.2 1.5
C 1.0 0.4 2.1
S 2.1 1.0 2.9
C -1.0 0.6 0.9
H 1.3 -0.4 -2.0
H 0.5 1.2 -2.4
H 1.2 0.9 -0.8
H -1.8 -1.6 -0.6
H -0.1 -2.0 -1.5
H -2.1 0.3 0.8
H -0.8 1.7 0.9

Product (Å), 181 kJ/mol from the start
C 0.4 0.4 -2.0
N -0.9 -0.1 -1.6
C -0.9 -1.3 -1.3
O 0.2 -1.3 1.5
C 0.0 -0.1 1.7
C 1.2 0.4 2.3
S 2.6 0.6 3.0
C -1.0 0.8 1.5
H 1.2 -0.4 -1.9
H 0.4 0.8 -3.0
H 0.7 1.2 -1.3
H -1.9 -1.8 -1.0
H -0.1 -2.0 -1.2
H -1.9 0.6 1.0
H -0.8 1.9 1.8

Bond lengths, start to saddle to product (Å; atoms in order): N2-C8 1.46, 2.10, 3.25; C3-O4 1.45, 2.61, 2.96


C[C@H]1CC2(CCC2)[C@H]1F → C=CCC1(CF)CCC1

Start (Å)
C -0.2 -2.5 0.1
C -1.2 -1.3 -0.1
C -1.0 -0.1 0.9
C -0.1 0.6 -0.1
C 1.4 0.5 0.0
C 1.4 1.9 0.5
C 0.0 2.1 -0.2
C -0.9 -0.3 -1.2
F -0.1 -0.7 -2.2
H -0.7 -3.4 0.0
H 0.5 -2.5 -0.8
H 0.4 -2.4 1.0
H -2.2 -1.7 -0.1
H -0.5 -0.4 1.9
H -1.9 0.4 1.2
H 1.8 -0.3 0.7
H 1.9 0.4 -1.0
H 1.3 2.0 1.6
H 2.2 2.6 0.2
H -0.7 2.7 0.3
H 0.1 2.5 -1.2
H -1.8 0.2 -1.5

Saddle point (Å), 290 kJ/mol above the start
C -0.6 -2.5 0.1
C -1.4 -1.5 0.8
C -0.9 -0.1 0.9
C -0.0 0.4 -0.3
C 1.5 0.4 0.0
C 1.4 1.9 0.5
C 0.0 1.9 -0.3
C -0.4 -0.3 -1.5
F 0.3 0.2 -2.6
H -1.0 -3.4 0.0
H -0.3 -2.0 -0.9
H 0.4 -2.6 0.6
H -2.5 -1.6 0.8
H -0.2 -0.0 1.8
H -1.7 0.6 1.1
H 1.9 -0.3 0.8
H 2.1 0.3 -0.9
H 1.2 1.9 1.6
H 2.1 2.6 0.2
H -0.8 2.5 0.2
H 0.2 2.3 -1.3
H -1.4 -0.5 -1.8

Product (Å), -2 kJ/mol from the start
C -0.4 -2.6 0.4
C -1.3 -1.6 0.9
C -1.1 -0.1 0.7
C -0.1 0.4 -0.3
C 1.4 0.2 0.2
C 1.4 1.6 0.7
C 0.1 1.9 -0.1
C -0.4 -0.1 -1.7
F 0.5 0.4 -2.6
H -0.6 -3.6 0.7
H -0.4 -1.1 -1.8
H 0.4 -2.4 -0.2
H -2.1 -1.9 1.5
H -1.0 0.3 1.6
H -2.1 0.2 0.3
H 1.5 -0.6 0.9
H 2.1 0.0 -0.6
H 1.2 1.7 1.8
H 2.3 2.2 0.5
H -0.7 2.5 0.3
H 0.4 2.4 -1.1
H -1.4 0.3 -2.0

Bond lengths, start to saddle to product (Å; atoms in order): C1-H11 1.09, 1.15, 2.67; C2-C8 1.54, 2.83, 3.14; C8-H11 2.60, 1.87, 1.09